Computed activation energies (electronic energies, gas phase; relative to separate molecules)

Reactant: C#CCNF.C=C1[C@@H](C)[C@H]1N
Product: C=C(CNF)CC1=C(C)C1N
Barrier: 163 ± 3 kJ/mol

Reactant: C#CCNF.C=C1[C@@H](C)[C@H]1N
Product: C=C(CNF)CC1=C(N)C1C
Barrier: 168 ± 3 kJ/mol

* * *

Reactant: C[C@](Cl)(Br)[C@](C)(O)[SiH3]
Product: Br.CC(=O)C(C)([SiH3])Cl
Barrier: 137 ± 3 kJ/mol

Reactant: C[C@](Cl)(Br)[C@](C)(O)[SiH3]
Product: Br.C=C(Cl)C(C)(O)[SiH3]
Barrier: 152 ± 2 kJ/mol

Reactant: C[C@](Cl)(Br)[C@](C)(O)[SiH3]
Product: C=C(Br)C(C)(O)[SiH3].Cl
Barrier: 188 ± 2 kJ/mol

Reactant: C[C@](Cl)(Br)[C@](C)(O)[SiH3]
Product: C[C@H]([SiH2]O)[C@@](C)(Cl)Br
Barrier: 251 ± 2 kJ/mol

Reactant: C[C@](Cl)(Br)[C@](C)(O)[SiH3]
Product: C=C([SiH3])C(C)(Cl)Br.O
Barrier: 290 ± 2 kJ/mol

* * *

Reactant: C=C[C@@H](CS)[C@H](C)O
Product: C/C=C/C(C)O.C=S
Barrier: 182 ± 2 kJ/mol

Reactant: C=C[C@@H](CS)[C@H](C)O
Product: C/C=C\CS.CC=O
Barrier: 187 ± 2 kJ/mol

Reactant: C=C[C@@H](CS)[C@H](C)O
Product: C/C=C/CS.CC=O
Barrier: 187 ± 2 kJ/mol

Reactant: C=C[C@@H](CS)[C@H](C)O
Product: C[C@H](O)[C@@H]1CS[C@H]1C
Barrier: 224 ± 9 kJ/mol

Reactant: C=C[C@@H](CS)[C@H](C)O
Product: C[C@H](O)[C@@H]1CS[C@@H]1C
Barrier: 237 ± 9 kJ/mol

Reactant: C=C[C@@H](CS)[C@H](C)O
Product: C[C@@H]1O[C@H](C)[C@H]1CS
Barrier: 283 ± 2 kJ/mol

Reactant: C=C[C@@H](CS)[C@H](C)O
Product: C[C@@H]1O[C@@H](C)C1CS
Barrier: 288 ± 2 kJ/mol

Reactant: C=C[C@@H](CS)[C@H](C)O
Product: C[C@@H]1OCC[C@H]1CS
Barrier: 318 ± 2 kJ/mol

* * *

Reactant: C=CCC(=O)C(C)(O)Br
Product: Br.C=CCC(=O)C(C)=O
Barrier: 136 ± 3 kJ/mol

Reactant: C=CCC(=O)C(C)(O)Br
Product: Br.C=CCC(=O)C(=C)O
Barrier: 187 ± 3 kJ/mol

Reactant: C=CCC(=O)C(C)(O)Br
Product: C=CC.CC(=O)C(=O)Br
Barrier: 243 ± 3 kJ/mol

Reactant: C=CCC(=O)C(C)(O)Br
Product: C[C@@](O)(Br)[C@@H]1C=CCO1
Barrier: 278 ± 3 kJ/mol

Reactant: C=CCC(=O)C(C)(O)Br
Product: C=C/C=C(\O)C(C)(O)Br
Barrier: 297 ± 3 kJ/mol

Reactant: C=CCC(=O)C(C)(O)Br
Product: C[C@@](O)(Br)[C@H]1C=CCO1
Barrier: 315 ± 9 kJ/mol